Calculated relative energies of isomers, kJ/mol (gas phase, no zero-point energy; best shapes found; ±2 kJ/mol)

isomer,energy
CC(=O)C(N)(F)CS,0
C=C(O)C(N)(F)CS,37
C[C@]1(F)O[C@]1(N)CS,70
C[C@]1(O)N[C@]1(F)CS,115